Calculated reaction path (electronic energies, gas phase; ±0.03 eV)

C[C@@]1(N)CCO[C@@H]1NO → CC(N)(/C=N/O)CCO

Reactant (Å):
C 0.3 1.7 1.0
C 0.4 0.3 0.4
N 1.6 0.1 -0.4
C 0.2 -0.9 1.4
C -0.2 -2.0 0.5
O -1.1 -1.4 -0.5
C -0.8 0.0 -0.5
N -0.5 0.5 -1.9
O -1.7 0.3 -2.7
H 0.3 2.5 0.3
H -0.7 1.8 1.6
H 1.1 1.9 1.7
H 1.7 0.9 -1.0
H 2.4 0.2 0.3
H -0.5 -0.6 2.1
H 1.2 -1.1 1.9
H 0.6 -2.4 -0.1
H -0.8 -2.8 1.0
H -1.7 0.6 -0.2
H 0.1 -0.2 -2.3
H -1.8 1.2 -3.0

Transition state (Å), 2.30 eV above it:
C 0.3 1.7 1.2
C 0.4 0.4 0.4
N 1.6 0.2 -0.3
C 0.2 -0.9 1.3
C -0.1 -2.0 0.3
O -1.0 -1.4 -0.7
C -0.8 0.3 -0.6
N -0.5 0.4 -1.9
O -1.8 0.7 -2.6
H 0.3 2.5 0.5
H -0.7 1.7 1.8
H 1.1 1.7 1.9
H 1.6 0.8 -1.2
H 2.4 0.6 0.2
H -0.6 -0.8 2.0
H 1.1 -1.1 1.9
H 0.9 -2.3 -0.2
H -0.5 -2.9 0.8
H -1.8 0.6 -0.2
H -0.5 -0.9 -1.7
H -1.5 1.2 -3.3

Product (Å), at 0.05 eV:
C 0.4 1.6 1.2
C 0.3 0.4 0.3
N 1.5 0.2 -0.5
C 0.0 -0.8 1.1
C 0.0 -2.1 0.3
O -1.0 -2.2 -0.7
C -0.8 0.7 -0.6
N -0.6 1.0 -1.9
O -1.8 1.3 -2.5
H 0.6 2.5 0.7
H -0.5 1.8 1.8
H 1.2 1.5 2.0
H 1.6 0.9 -1.2
H 2.4 0.3 0.1
H -0.9 -0.7 1.6
H 0.8 -0.9 1.9
H 1.0 -2.3 -0.1
H -0.2 -3.0 1.0
H -1.8 0.7 -0.2
H -0.7 -1.7 -1.4
H -1.5 1.4 -3.4

Changing bonds at start, saddle and product (Å; atoms numbered as listed): O6–C7 1.42, 1.74, 2.89; N8–H20 1.02, 1.39, 2.70; O6–H20 2.47, 1.22, 0.96


CCCN/C(N)=C(/F)C#CCl → CCC/N=C(\N)C(F)=C=CCl ([1,5] hydrogen shift)

Reactant (Å):
C -2.1 1.4 2.1
C -1.0 0.4 1.7
C -0.3 0.8 0.4
N 0.7 -0.2 0.1
C 1.4 -0.1 -1.1
N 2.0 1.1 -1.3
C 1.4 -1.0 -2.0
F 2.3 -0.9 -3.1
C 0.7 -2.3 -2.0
C 0.1 -3.3 -2.0
Cl -0.7 -4.7 -1.9
H -1.6 2.4 2.3
H -2.8 1.5 1.3
H -2.6 1.1 3.0
H -0.3 0.3 2.5
H -1.5 -0.6 1.6
H -1.1 0.9 -0.4
H 0.2 1.7 0.5
H 0.3 -1.2 0.2
H 2.6 1.2 -2.1
H 2.5 1.5 -0.4

Transition state (Å), 1.36 eV above it:
C -1.7 1.1 2.4
C -1.0 0.1 1.6
C -0.4 0.8 0.3
N 0.1 -0.3 -0.6
C 1.0 0.0 -1.5
N 1.5 1.3 -1.8
C 1.6 -1.1 -2.2
F 2.8 -0.8 -2.8
C 1.3 -2.3 -1.8
C 0.4 -2.7 -0.9
Cl -1.0 -3.6 -1.2
H -1.1 1.9 2.7
H -2.6 1.5 1.9
H -2.0 0.6 3.4
H -0.2 -0.4 2.1
H -1.7 -0.7 1.3
H -1.2 1.3 -0.2
H 0.3 1.5 0.6
H 0.2 -1.5 -0.3
H 2.3 1.3 -2.3
H 1.2 2.0 -1.2

Product (Å), at -0.41 eV:
C -1.8 2.0 2.2
C -1.2 0.8 1.6
C -0.4 1.0 0.4
N 0.2 -0.2 -0.1
C 0.9 -0.1 -1.2
N 1.2 1.0 -1.9
C 1.5 -1.4 -1.7
F 2.4 -1.1 -2.7
C 1.2 -2.6 -1.4
C 0.9 -3.8 -1.0
Cl -0.4 -4.7 -1.7
H -1.1 2.8 2.4
H -2.5 2.5 1.4
H -2.4 1.8 3.1
H -0.6 0.3 2.4
H -2.0 0.0 1.4
H -1.0 1.5 -0.4
H 0.4 1.8 0.6
H 1.4 -4.3 -0.1
H 2.0 1.0 -2.5
H 1.1 1.9 -1.4

Bond lengths, start to saddle to product (Å; atoms in order): N4–H19 1.01, 1.32, 4.25; C10–H19 3.01, 1.35, 1.08


CN[C@@](C)(N)[C@@](C)(Br)CN → CC(=N)C(C)(Br)CN.CN (loss of methylamine)

Reactant (Å):
C 1.9 1.3 -1.0
N 1.0 1.5 0.1
C 0.4 0.4 0.8
C 1.5 -0.7 0.9
N 0.2 0.8 2.2
C -0.9 -0.2 0.2
C -1.5 -1.3 1.1
Br -2.3 1.3 0.3
C -0.8 -0.5 -1.2
N -2.1 -1.1 -1.7
H 2.9 1.0 -0.7
H 1.6 0.6 -1.8
H 2.1 2.3 -1.5
H 0.2 2.1 -0.2
H 2.4 -0.3 1.3
H 1.1 -1.5 1.6
H 1.7 -1.1 -0.1
H -0.5 1.6 2.2
H 1.0 1.2 2.6
H -2.5 -1.6 0.7
H -1.5 -1.0 2.1
H -0.8 -2.2 0.9
H -0.0 -1.3 -1.3
H -0.5 0.4 -1.8
H -1.9 -1.4 -2.7
H -2.8 -0.4 -1.8

Transition state (Å), 2.22 eV above it:
C 2.0 1.6 -0.8
N 0.9 1.6 0.2
C 0.4 0.2 0.9
C 1.5 -0.8 0.7
N 0.4 0.7 2.2
C -1.0 -0.2 0.3
C -1.6 -1.3 1.1
Br -2.2 1.3 0.3
C -0.8 -0.6 -1.2
N -2.1 -1.1 -1.7
H 2.9 1.2 -0.4
H 1.7 1.0 -1.7
H 2.2 2.6 -1.1
H 0.1 2.1 -0.2
H 2.4 -0.5 1.2
H 1.2 -1.7 1.2
H 1.7 -1.1 -0.3
H -0.5 1.1 2.4
H 1.0 1.8 1.3
H -2.6 -1.6 0.8
H -1.6 -1.0 2.2
H -1.0 -2.2 1.1
H -0.2 -1.5 -1.2
H -0.4 0.2 -1.7
H -2.0 -1.5 -2.6
H -2.7 -0.3 -1.8

Product (Å), at 0.32 eV:
C 2.3 2.6 -1.5
N 1.2 1.9 -0.9
C 0.2 -0.2 1.4
C 1.3 -1.1 1.1
N 0.4 0.8 2.1
C -1.1 -0.6 0.7
C -1.8 -1.7 1.5
Br -2.3 1.0 0.7
C -0.9 -1.0 -0.8
N -2.1 -1.4 -1.4
H 3.2 2.0 -1.4
H 2.1 2.6 -2.6
H 2.5 3.6 -1.2
H 0.4 2.5 -0.9
H 2.1 -0.9 1.8
H 1.1 -2.2 1.2
H 1.7 -1.0 0.1
H -0.5 1.3 2.2
H 1.4 1.9 0.1
H -2.8 -2.0 1.0
H -2.0 -1.4 2.5
H -1.2 -2.6 1.5
H -0.3 -1.9 -0.8
H -0.3 -0.2 -1.3
H -1.9 -1.8 -2.3
H -2.7 -0.5 -1.6

Bond lengths, start to saddle to product (Å; atoms in order): N2–C3 1.47, 1.60, 3.26; N5–H19 1.01, 1.51, 2.52; N2–H19 2.52, 1.18, 1.01